Lowest calculated barriers found (gas phase, no zero-point energy; relative to separate molecules; from a machine-learned potential, ±0.8 kcal/mol)

From C1=CCC=C1.CP(C)CN=C=O

| product | barrier (kcal/mol) | reaction energy (kcal/mol) | kind |
|---|---|---|---|
| CP(CN=C=O)CC1C=CCC1 | 54.3 | -17.2 | addition |


From C1=CCC=C1.O=C=NCB(O)O

| product | barrier (kcal/mol) | reaction energy (kcal/mol) | kind |
|---|---|---|---|
| O=C(/N=C\B(O)O)C1CC=CC1 | 37.8 | -7.9 | addition |
| O=C1[C@@H]2C=C[C@@H](C2)N1CB(O)O | 38.5 | -12.3 | [4+2] cycloaddition |
| OB(O)C/N=C1/O[C@@H]2C=C[C@H]1C2 | 38.7 | 3.2 | [4+2] cycloaddition |
| C=NC(=O)[C@@H]1CC=C[C@@H]1B(O)O | 47.2 | -2.4 |  |
| O=C=NC(B(O)O)C1CC=CC1 | 75.7 | -20.6 | addition |